Easiest reactions found, calculated (gas phase, no zero-point energy; reactants and products apart; machine-learned potential)

reaction, barrier, reaction energy (kcal/mol)
ClCC1=CNC1.OCSC#CS>>OCSC(=C=S)C1(CCl)CNC1  21.7 ± 0.8  -40.5 ± 0.8
NCC1=CNC1>>C=C(C=N)CN  30.4 ± 0.4  -22.1 ± 0.4
NCC1=CNC1>>C=C1C=NC1.N  69.0 ± 0.4  6.8 ± 0.4
NCC1=CNC1>>C1NCC12CN2  84.0 ± 0.5  9.3 ± 0.4
NCC1=CNC1>>NCC1=CN=C1.[H][H]  86.7 ± 0.4  61.2 ± 0.4
CC/C=C/N(C)C(C)(C)O>>CC(C)=O.CCC/C=N/C  36.6 ± 0.7  5.4 ± 0.7
CC/C=C/N(C)C(C)(C)O>>C=C(C)N(C)/C=C/CC.O  57.5 ± 0.7  14.0 ± 0.7
CC/C=C/N(C)C(C)(C)O>>C.CC/C=C/N(C)C(C)=O  75.1 ± 0.7  -5.9 ± 0.7
CC/C=C/N(C)C(C)(C)O>>CCC[C@H]1C[C@](C)(O)N1C  102.5 ± 0.7  1.7 ± 0.7
C=C1N=C(Cl)CN(C)N1C=O>>C=NC/C(Cl)=N\C(C)=N\C=O  49.6 ± 0.8  -4.8 ± 0.8
C=C1N=C(Cl)CN(C)N1C=O>>C=NC/C(Cl)=N\C(=C)/N=C/O  57.5 ± 0.8  4.8 ± 0.8
C=C1N=C(Cl)CN(C)N1C=O>>CC1=NC(Cl)=CN(C)N1C=O  60.2 ± 0.8  -2.8 ± 0.8
C=C1N=C(Cl)CN(C)N1C=O>>C=NC/C(Cl)=N\C(=C)/N=C\O  62.4 ± 0.8  4.5 ± 0.8
C=C1N=C(Cl)CN(C)N1C=O>>CN1C[C@]2(Cl)N=C3CO[C@@H]2N31  78.0 ± 0.8  68.6 ± 0.8